Addition: 6 computed examples (electronic energies, gas phase; relative to separate molecules; closed-shell steps only; from a machine-learned potential)

(reaction energy, barrier; kcal/mol)
CSC1=CC(=O)C=CC1=O.F → CSC1=CC(=O)CC(F)C1=O: -2.5 ± 0.8, 55.7 ± 0.8
C#[N+][O-].O=C1C=CC(=O)C=C1 → O=[N+]=COc1ccc([O-])cc1: +11.2 ± 2.2, 27.5 ± 2.1
NO.O=C1C=CC(=O)C(Br)=C1 → NOC1CC(=O)C=C(Br)C1=O: -10.9 ± 0.8, 50.9 ± 0.8
Br.CN(C)C1=CC(=O)C=CC1=O → CN(C)C1=CC(=O)C(Br)C=C1O: -6.8 ± 0.9, 32.0 ± 2.2
C=CO.CC(=O)CC1=CC(=O)C=CC1=O → CC(=O)C[C@@H]1C(=O)C=CC(=O)[C@H]1CC=O: -27.2 ± 0.6, 26.5 ± 0.6
Br.O=C1C=CC(=O)C([N+](=O)[O-])=C1 → O=C1C=CC(=O)C(N(O)OBr)=C1: +16.1 ± 0.8, 26.1 ± 2.2